Computed reactions, easiest found (gas phase, electronic energies; relative to separate molecules; machine-learned potential, ±0.8 kcal/mol)

{"reactant": "C1=NC12CCS2.OC(=C=S)CF", "reactions_kcal_mol": [{"product": "O=C(CF)C(=S)[C@@H]1N[C@]12CCS2", "barrier": 10.8, "reaction_energy": -54.0, "type": "addition"}]}